Calculated barriers (gas phase, electronic energies; closed-shell steps only; from a machine-learned potential)

reaction, barrier (eV)
C=C(CCC)N(CC)CC>>C=C.C=C(CCC)NCC  3.22 ± 0.03
NC1(Br)CONS1>>Br.N=C1CONS1  0.91 ± 0.02
NC1(Br)CONS1>>N=[S+]C(N)(Br)C[O-]  1.70 ± 0.09
NC1(Br)CONS1>>N=C(Br)CONS  1.91 ± 0.02
C=C(F)S/C(Br)=C/N>>C/C(F)=[S+]\[C-](Br)C=N  2.44 ± 0.02
C=C(F)S/C(Br)=C/N>>NC1CC(F)=[S+][C-]1Br  2.50 ± 0.03
C=C(F)S/C(Br)=C/N>>CC(F)=S.NC#CBr  3.07 ± 0.02
C=C(F)S/C(Br)=C/N>>C#CS/C(Br)=C/N.F  3.11 ± 0.02
C=C(F)S/C(Br)=C/N>>C=C(F)Br.NC=C=S  3.30 ± 0.03
C=C(F)S/C(Br)=C/N>>C=CF.N=CC(=S)Br  3.41 ± 0.03
C=C(F)S/C(Br)=C/N>>C#CF.NCC(=S)Br  3.48 ± 0.02
CC12CC(=C1Br)OC2=O>>CC1=C(Br)C(=O)C1.[C-]#[O+]  0.22 ± 0.09
CC12CC(=C1Br)OC2=O>>C=C1OC(=O)C(C)=C1Br  0.47 ± 0.09